Calculated barriers for different R in [R]CC(O)CC=C (loss of acetaldehyde) (electronic energies, gas phase; products apart; closed-shell steps only; lowest routes found)

R = formyl: C=CCC(O)CC=O → C=CCC=O.CC=O

| R | barrier (eV) | reaction energy (eV) |
|---|---|---|
| formyl | 3.83 ± 0.01 | +0.68 ± 0.01 |
| tert-butyl | 3.86 ± 0.02 | +0.60 ± 0.02 |
| H | 3.95 ± 0.01 | +0.60 ± 0.01 |
| fluoromethyl | 4.05 ± 0.03 | +0.70 ± 0.02 |
| dihydroxyboryl | 4.09 ± 0.03 | +0.85 ± 0.03 |